Easiest reactions found, calculated (gas phase, no zero-point energy; reactants and products apart; closed-shell steps only)

# CN/C(N)=C(/O)OC(C)N

| product | barrier (kJ/mol) | reaction energy (kJ/mol) | kind |
|---|---|---|---|
| CC=N.CNC(N)C(=O)O | 115 ± 3 | -28 ± 3 |  |


# CC1OC=CO1.Nc1ncoc1N

| product | barrier (kJ/mol) | reaction energy (kJ/mol) | kind |
|---|---|---|---|
| C[C@H]1OC[C@H]([C@]2(N)N=COC2=N)O1 | 129 ± 4 | -95 ± 4 | addition |
| NC1=NCOC1(N)CC1OC=CO1 | 238 ± 4 | -69 ± 4 | addition |
| NC1=N[C@H](CC2OC=CO2)O[C@H]1N | 248 ± 4 | -68 ± 4 | addition |


# CN1CC1CO.NC1=CCSN1

| product | barrier (kJ/mol) | reaction energy (kJ/mol) | kind |
|---|---|---|---|
| CN1C[C@H]1CO[C@H]1CSN[C@@H]1N | 284 ± 4 | -40 ± 4 | addition |


# C[C@H]1C[C@@]1(C=O)NOS

| product | barrier (kJ/mol) | reaction energy (kJ/mol) | kind |
|---|---|---|---|
| C[C@H]1C[C@@]1(C=O)[NH2+]O[S-] | 126 ± 3 | 97 ± 3 | [1,3] hydrogen shift |
| C=CC/C(=C/O)NOS | 256 ± 3 | 14 ± 3 |  |


# ClC#CC1=CSCCO1

| product | barrier (kJ/mol) | reaction energy (kJ/mol) | kind |
|---|---|---|---|
| C=C.O=C(C#CCl)C=S | 205 ± 3 | 139 ± 3 | retro-[4+2] cycloaddition |
| ClC1=C=C=CSCCO1 | 295 ± 3 | 62 ± 3 | [1,3] shift of a group |
| C=CSCC(=O)C#CCl | 298 ± 3 | 28 ± 3 |  |
| C=COC(C#CCl)C=S | 345 ± 3 | 113 ± 3 |  |


# COCC#CCC=O

| product | barrier (kJ/mol) | reaction energy (kJ/mol) | kind |
|---|---|---|---|
| C=C=CCC=O.C=O | 207 ± 1 | 35 ± 2 | loss of formaldehyde |
| C=C=C=CC=O.CO | 261 ± 1 | 79 ± 1 | loss of methanol |
| COCC1=C=CCO1 | 273 ± 1 | 141 ± 1 |  |
| COCC#C/C=C\O | 289 ± 1 | 1 ± 1 | [1,3] hydrogen shift |
| C=C=C=COC.C=O | 341 ± 1 | 136 ± 1 | loss of formaldehyde |